Calculated barriers (gas phase, electronic energies; machine-learned potential, ±0.6 kcal/mol)

**NC(=O)C(Br)CC(F)F**

| product | barrier (kcal/mol) |
|---|---|
| N=C(O)C(Br)CC(F)F | 47.3 |
| [Br-].[NH2+]=C(O)/C=C/C(F)F | 50.0 |
| Br.NC(=O)/C=C/C(F)F | 58.4 |
| N/C(O)=C(\Br)CC(F)F | 65.4 |
| F.NC(=O)C(Br)/C=C\F | 68.8 |
| C=C(F)F.N/C(O)=C\Br | 83.8 |
| NC(=O)C(CBr)C(F)F | 84.4 |
| FC(F)CCBr.N=C=O | 88.0 |